Calculated reactions (gas phase, no zero-point energy; closed-shell steps only; from a machine-learned potential, ±0.6 kcal/mol)

reactant: C[C:1](C)([CH3:2])[N:3](N)CBr
product: C[C:1](C)=[CH2:2].N[NH:3]CBr
bonds: broken C1–N3, C2–H4; formed N3–H4
barrier: 76.2 kcal/mol

reactant: CC(C)(N(N)[CH2:2][Br:3])[CH3:1]
product: CC(C)(N(N)[CH3:2])[CH2:1][Br:3]
bonds: broken C1–H4, C2–Br3; formed C1–Br3, C2–H4
barrier: 84.0 kcal/mol